Calculated relative energies of isomers, kJ/mol (electronic energies, gas phase; best shapes found)

C=CC(=S)CCC < C=CC(=C)SCC < CCSC1=CCC1 < C=C[C-](C)/[S+]=C/C
0, 19 ± 2, 49 ± 2, 147 ± 2

C/C(=C\C#N)CCC=O < C/C(=C/C#N)CCC=O < C=C1CCCOC1C#N < N#C[C@]12C[C@H]1CCCO2 < C=CCC(=C)C(O)C#N < C=C(C=C=N)CCC=O < C=C1CC[C@H]2N[C][C@@H]1O2 < C=C1CCCOC12C=N2 < C#CCCCOC=C=N < C=C=CCCOC=C=N
0, 5 ± 3, 27 ± 3, 59 ± 3, 79 ± 3, 115 ± 3, 168 ± 3, 172 ± 3, 288 ± 3, 289 ± 3

CC(=O)c1cnc[nH]1 < CC(=O)C1=NCN=C1 < CC(=O)C1C=NC=N1 < C=C([O-])C1=[NH+]CN=C1
0, 89 ± 2, 102 ± 2, 219 ± 2

C/C=C(\OC)SC#CN=S < COC1=[S+][C-]=C=NSC1C < C=C/C(OC)=[S+]\[C-]=C\N=S
0, 25 ± 9, 114 ± 9

C#CN(C=C)/C=C/C < C=CC1C(=C)N1C=C < C/C=C/[N+]1=CCC=[C-]1
0, 14 ± 2, 43 ± 2

N/C(=C/O)[C@]1(N)OCN[C@@H]1O < N/C(CO)=C(\N)OCNC=O < N=C(CO)[C@]1(N)OCN[C@@H]1O < C=N[C@H](O)[C@@](N)(O)C(=N)CO < N=C(CO)C(=N)C(O)NCO
0, 2 ± 3, 9 ± 3, 16 ± 3, 41 ± 3